[1,5] hydrogen shift: 10 computed examples (gas phase, electronic energies; closed-shell steps only; from a machine-learned potential, ±3 kJ/mol)

(barrier; kJ/mol)
C=C(N)OC1(P)[BH2-][SH+]1 | CC(=[NH2+])OC1(P)[BH2-]S1 | 57
C/C(S)=C1\C\C1=C\N | CC(=S)C1=C(CN)C1 | 155
OC1=CCC2N=C12 | OC1=C2NC2C=C1 | 176
C=C=C(NC)C(C)=O | C#C/C(NC)=C(/C)O | 218
C=C/N=C(/C)CS | C/C=N/C(C)=C\S | 243
C/C(=N/CO)OC[SiH2]C(C)F | C/C(=[NH+]/CO)OC[SiH-]C(C)F | 250
C=C1C[SiH2]CC(C)=C1N | CC1=C[SiH2]CC(C)=C1N | 253
C#C/C(O)=C(/C)N(C)N | C=C=C(O)C(=C)N(C)N | 265
CC/C=C1/CCN=C1C | CCCC1=C(C)N=CC1 | 312
CCC(S)/N=C(\N)C1=NCC1 | CCC(S)N/C(N)=C1\CC=N1 | 336